Partners for O=[N+]([O-])/C=C\[SiH3]: lowest calculated barriers found (electronic energies, gas phase; relative to separate molecules; products apart, ions in contact; ±0.02 eV)

hydrogen bromide: ON(/C=C\[SiH3])OBr, barrier 1.03 eV, ΔE 0.98 eV
dimethylamine: C=NC.[O-]/[N+](O)=C\C[SiH3], barrier 1.17 eV, ΔE 0.20 eV
trimethylamine: C[N+](C)(C)/C=C\[SiH3].O=N[O-], barrier 1.37 eV, ΔE 0.98 eV
silane: ON(/C=C\[SiH3])O[SiH3], barrier 1.67 eV, ΔE -1.35 eV
methanol: CO/C=C\[SiH3].O=NO, barrier 2.01 eV, ΔE -0.09 eV